Computed reactant, transition state and product (gas phase, electronic energies; machine-learned potential, ±2 kJ/mol)

COCC=C=[NH2+] → C=CC=[NH2+].C=O (loss of formaldehyde)

14
reactant, positions in Å
C -0.2 0.5 -1.7
C 0.9 0.0 -1.2
N -1.2 1.0 -2.1
H 1.8 -0.1 -1.8
H -1.4 2.0 -2.1
H -1.9 0.4 -2.5
C 0.9 -0.4 0.3
O -0.3 -0.1 0.8
C -0.5 -0.5 2.2
H 1.1 -1.5 0.3
H 1.7 0.1 0.8
H 0.3 -0.0 2.8
H -0.4 -1.6 2.2
H -1.5 -0.2 2.5

14
transition state, 84 kJ/mol above the reactant
C -0.5 -0.1 -0.8
C 0.8 0.1 -0.7
N -1.4 -0.5 -1.7
H 1.4 0.3 -1.6
H -2.2 -0.0 -1.9
H -1.2 -1.4 -2.2
C 1.5 0.3 0.6
O 0.5 0.9 1.5
C -0.6 0.1 1.6
H 1.8 -0.7 1.0
H 2.3 1.0 0.6
H -0.5 -1.0 1.7
H -1.0 0.1 0.3
H -1.4 0.6 2.0

14
product, -81 kJ/mol relative to the reactant
C -0.6 -0.7 -1.6
C 0.7 -0.2 -1.2
N -1.1 -0.5 -2.7
H 1.2 0.4 -1.9
H -2.0 -0.9 -3.0
H -0.7 0.1 -3.4
C 1.1 -0.5 0.1
O -0.0 0.6 2.4
C -0.1 1.2 3.5
H 0.5 -1.1 0.7
H 2.0 -0.1 0.4
H -0.4 0.7 4.4
H -1.2 -1.4 -0.9
H 0.0 2.3 3.6

Changing bonds at start, saddle and product (Å; atoms numbered as listed): C7-O8 1.40, 1.43, 2.84; C9-H13 1.09, 1.30, 5.16; C1-H13 4.43, 1.32, 1.08


C[C@]12CC[C@@]1(C#N)[C@@H]2C#N → C=C1CC[C@@H](C#N)[C@@H]1C#N

18
reactant, positions in Å
C 0.5 -0.6 1.7
C -0.1 -0.4 0.4
C -0.9 0.8 0.0
C -0.8 2.0 0.9
N -0.8 2.9 1.6
N 2.4 2.0 -1.0
C 1.5 1.4 -0.9
C 0.3 0.5 -0.8
C -0.0 -0.6 -1.8
C -0.5 -1.5 -0.6
H 1.4 -1.2 1.6
H -0.2 -1.0 2.4
H 0.8 0.4 2.2
H -1.9 0.7 -0.5
H 0.8 -1.0 -2.3
H -0.8 -0.3 -2.5
H -1.5 -1.8 -0.6
H 0.1 -2.4 -0.5

18
transition state, 247 kJ/mol above the reactant
C -1.2 -0.1 -1.4
C -0.2 -1.0 -0.8
C 1.0 -0.1 -0.6
C 1.4 0.7 -1.7
N 1.8 1.3 -2.6
N 1.6 2.8 1.6
C 1.0 1.9 1.1
C 0.4 0.8 0.6
C -0.3 -0.2 1.5
C -0.6 -1.5 0.6
H -1.0 0.8 -0.5
H -2.2 -0.5 -1.3
H -1.0 0.3 -2.3
H 1.9 -0.6 -0.1
H -1.2 0.2 2.0
H 0.4 -0.5 2.3
H 0.1 -2.3 0.9
H -1.6 -1.8 0.6

18
product, -96 kJ/mol relative to the reactant
C -0.7 -1.3 -1.9
C -0.4 -0.8 -0.7
C 0.7 0.3 -0.6
C 0.8 1.2 -1.7
N 0.9 1.9 -2.6
N 2.2 2.3 1.9
C 1.4 1.8 1.4
C 0.3 1.0 0.7
C -0.2 -0.2 1.6
C -1.0 -1.0 0.6
H -0.6 1.7 0.5
H -1.5 -2.1 -1.9
H -0.2 -1.1 -2.8
H 1.7 -0.2 -0.4
H -0.8 0.2 2.5
H 0.6 -0.7 2.0
H -1.0 -2.1 0.9
H -2.1 -0.7 0.6

Changing bonds at start, saddle and product (Å; atoms numbered as listed): C1-H11 1.09, 1.26, 3.86; C2-C8 1.53, 2.28, 2.40; C8-H11 3.15, 1.72, 1.09